Loss of ethane, calculated barrier and reaction energy (gas phase, electronic energies; products apart; closed-shell steps only)

barrier, reaction energy in kcal/mol
CCB(O)CC | CC.CCB=O | 61.5 ± 0.4 | 7.5 ± 0.4
CCCC(CS)=C(C)C | C=C(C)C(=C)CS.CC | 74.5 ± 2.1 | 20.7 ± 0.6
CCC(=S)/C=C(/N)NC | C/N=C(\N)C=C=S.CC | 77.6 ± 0.6 | 37.7 ± 0.6
CCB(O)CC | C/C=B/O.CC | 80.6 ± 0.4 | 53.9 ± 0.4
CCOCCCOC | CC.COCCC=O | 89.5 ± 2.0 | 3.7 ± 0.3
CCSC(CC)NC | CC.CCS/C=N\C | 105.8 ± 0.6 | 13.5 ± 0.6
CCC(N)(N=O)C(=O)C(=S)Br | CC.N=C(N=O)C(=O)C(=S)Br | 108.9 ± 0.8 | 26.2 ± 2.1
CCC(CC)CC(C)=S | C/C=C/CC(C)=S.CC | 119.5 ± 0.6 | 21.4 ± 0.6
CCC1(CC)CNC1F | CC.CC[C@]12CN1[C@@H]2F | 127.6 ± 0.6 | 42.3 ± 0.6